Substituent effects on [R]CC#N with dimethylborane, calculated (electronic energies, gas phase; relative to separate molecules; lowest routes found; from a machine-learned potential, ±0.02 eV)

R = methoxy: CBC.COCC#N → CBN=C(C)COC

| R | barrier relative to R = H (eV) | reaction energy (eV) |
|---|---|---|
| methoxy | -0.07 | -1.44 |
| cyano | -0.04 | -1.61 |
| carboxymethyl | -0.03 | -1.42 |
| chloromethyl | -0.02 | -1.41 |
| trifluoromethyl | -0.01 | -1.47 |
| H | 0.00 | -1.29 |
| silyl | 0.00 | -1.33 |
(R = H: 1.11 eV)